Loss of hydrogen fluoride, calculated barrier and reaction energy (electronic energies, gas phase; reactants and products apart; closed-shell steps only; ±3 kJ/mol)

(barrier, reaction energy; kJ/mol)
C=C[C@@](C)(NCCC)[C@H](C)F → C=CC(C)(C=C)NCCC.F: 251, 68
C/C=C(\CC)C(O)(F)Cl → C/C=C(\CC)C(=O)Cl.F: 169, -4
N/C=C1/CCC1F → F.N=CC1=CCC1: 132, 54
O=C1C(=S)CCC1F → F.O=C1C=CCC1=S: 260, 17
CC1=C(F)C(C)(F)NC1 → CC1=NCC(C)=C1F.F: 138, 22
CCC(C)(F)SC(C)C → C/C=C(\C)SC(C)C.F: 231, 56
N/C=C/OCBr.OC1(F)CON1 → F.N=CCOCBr.O=C1CON1: 69, -2
CC(=O)CC(C)(F)CCl → C=C(CCl)CC(C)=O.F: 261, 73
CNC1(F)CSCON1 → C/N=C1/CSCON1.F: 131, 47
CS[C@@]1(O)C[C@H](F)N=N1 → CSC1(O)C=CN=N1.F: 284, 65
NC(F)/C=C1/CN1 → F.N=C/C=C1/CN1: 155, 47
C[C@@]1(F)CCC[C@@H]1Cl → CC1=CCCC1Cl.F: 241, 51
CCC(CO)C(=O)F → CCC(=C=O)CO.F: 259, 137
C=C=C(NN)C(C)(F)S → C=C=C(NN)C(=C)S.F: 203, 52
N[C@@H](F)[C@@]1(Br)OCOC=C1Cl → F.N=CC1(Br)OCOC=C1Cl: 206, 71